Easiest reactions found, calculated (electronic energies, gas phase; products apart; closed-shell steps only)

Start: CCC(S)C(=O)CO

| product | reaction energy (kcal/mol) | barrier (kcal/mol) |
|---|---|---|
| C=C.OC/C(O)=C/S | 35.9 ± 0.6 | 63.0 ± 0.6 |
| CCC1SC1=O.CO | 29.1 ± 0.6 | 71.6 ± 0.6 |
| C=O.CCC(S)C=O | 26.3 ± 0.6 | 107.2 ± 0.6 |

Start: C/C=C(N)/C(C)=N\N

| product | reaction energy (kcal/mol) | barrier (kcal/mol) |
|---|---|---|
| CC/C(N)=C(/C)N=N | 0.7 ± 0.6 | 27.9 ± 0.6 |
| CC=C=C(C)N=N.N | 36.9 ± 0.6 | 58.9 ± 0.6 |
| C[C@H]1[C@@H](N)[C@]1(C)N=N | 17.7 ± 0.6 | 60.7 ± 0.6 |
| C/C=C(\N)[C-](C)[NH+]=N | 16.5 ± 0.6 | 68.5 ± 0.6 |
| C=C/C(N)=C(\C)NN | 11.3 ± 0.6 | 94.5 ± 0.7 |

Start: CCP(Cl)[C@]1(S)C(=O)C[C@H]1Cl

| product | reaction energy (kcal/mol) | barrier (kcal/mol) |
|---|---|---|
| CCP(Cl)C(=S)C(Cl)CC=O | -1.0 ± 0.8 | 63.6 ± 0.8 |
| CCP(Cl)C(=S)C(=O)CCCl | -3.8 ± 0.8 | 65.2 ± 0.8 |
| CCPCl.O=C1CC(Cl)C1=S | 31.9 ± 0.8 | 71.0 ± 0.8 |

Start: CNC1(C)NC=C1O

| product | reaction energy (kcal/mol) | barrier (kcal/mol) |
|---|---|---|
| CN/C(C)=C(/O)C=N | -23.9 ± 0.6 | 22.8 ± 0.6 |
| CN/C(C)=C(\O)C=N | -19.8 ± 0.6 | 25.5 ± 0.6 |
| C[NH2+]C1(C)NC=C1[O-] | 23.3 ± 0.6 | 32.9 ± 0.6 |
| C/N=C(C)/C(O)=C\N | -23.2 ± 0.6 | 55.9 ± 0.6 |
| CN[C@]1(C)N[C@H]2O[C@H]21 | 10.4 ± 0.6 | 59.8 ± 0.6 |

Start: C/C=C(\OCC)C(C)CC

| product | reaction energy (kcal/mol) | barrier (kcal/mol) |
|---|---|---|
| C=C.CCC(=O)C(C)CC | 3.8 ± 0.4 | 46.0 ± 0.4 |
| C/C=C(/CC)OCC.C=C | 25.9 ± 0.4 | 59.5 ± 0.4 |
| C/C=C/C(C)CC.CC=O | 6.8 ± 0.4 | 76.1 ± 2.0 |

Start: C[C@H]1N=C([C@H](F)C#CF)N1

| product | reaction energy (kcal/mol) | barrier (kcal/mol) |
|---|---|---|
| C/C=N/C(=N)C(F)C#CF | -13.1 ± 0.7 | 23.8 ± 0.7 |
| CC=N.N#CC(F)C#CF | 4.6 ± 0.7 | 54.1 ± 2.1 |

Start: C=C(CC)OC(=N)N(S)[SiH2]C

| product | reaction energy (kcal/mol) | barrier (kcal/mol) |
|---|---|---|
| CCC1(C)OC(=N)N([SiH2]C)S1 | -19.8 ± 0.8 | 35.5 ± 0.8 |
| CCC(C)=O.C[SiH2]N(S)C#N | 5.3 ± 0.8 | 42.9 ± 0.8 |
| CCC1CSN([SiH2]C)C(=N)O1 | -14.5 ± 0.8 | 60.0 ± 2.2 |
| CCC(=O)CC(=N)N(S)[SiH2]C | -13.3 ± 0.8 | 63.1 ± 0.8 |

Start: CN(C)[C@H](Br)[C@@]1(C)CN1

| product | reaction energy (kcal/mol) | barrier (kcal/mol) |
|---|---|---|
| C/N=C(/C)C(Br)N(C)C | -7.7 ± 0.6 | 67.1 ± 0.6 |
| C/N=C(\C)C(Br)N(C)C | -10.5 ± 0.6 | 67.6 ± 0.6 |